Calculated barriers (electronic energies, gas phase; closed-shell steps only)

Start: C=C=C(CF)C(C)C=C

| product | barrier (kJ/mol) |
|---|---|
| C=CC=C.CC#CCF | 246 ± 3 |
| CC1=CCCC=C1CF | 376 ± 9 |


Start: CC(C)N=C=CC(N)N

| product | barrier (kJ/mol) |
|---|---|
| C=CC.N#CCC(N)N | 162 ± 3 |
| CC(C)N=C=CC=N.N | 243 ± 3 |
| CC(C)N=C=[C-]C(N)[NH3+] | 249 ± 3 |
| C=C=NC(C)C.N=CN | 292 ± 3 |
| CC(C)/N=C1/CC(N)N1 | 302 ± 3 |


Start: CCC1=C(Br)C(F)CNC1

| product | barrier (kJ/mol) |
|---|---|
| CCC1=C(Br)C=CNC1.F | 254 ± 3 |
| CCC1=CNCC=C1Br.F | 265 ± 3 |
| C=C(CC)/C(Br)=C(/F)CN | 305 ± 3 |
| C/C=C1/CNCC=C1Br.F | 341 ± 3 |
| C=C(CC)[C@H](Br)[C@@H](F)C=N | 371 ± 3 |
| C=NCC(F)/C(Br)=C/CC | 451 ± 3 |